Loss of acetylene, calculated (gas phase, electronic energies; products apart; closed-shell steps only)

barrier, reaction energy in kJ/mol
- C=CC(C)(C=C)C(=C)C → C#C.C=CC(C)=C(C)C: 278 ± 2, 136 ± 2
- C=CC(C)(C=C)C(=C)C → C#C.C=C(C)/C(C)=C\C: 294 ± 2, 139 ± 2
- C=C[C@@H]1C=C[C@@H](S)C=C1 → C#C.SC1C=CC=CC1: 301 ± 3, 158 ± 3
- C=C=C(C=C)CC → C#C.CC#CCC: 304 ± 1, 166 ± 1
- C=C[C@@H]1C=C[C@H](CCO)C=C1 → C#C.OCCC1C=CC=CC1: 309 ± 2, 161 ± 2
- C#CC1NN1 → C#C.C1=NN1: 414 ± 2, 157 ± 1